Easiest reactions found, calculated (gas phase, no zero-point energy; reactants and products apart; closed-shell steps only)

{
  "reactant": "C[C@H]1S[C@]1(F)S.NC(=O)N=S",
  "reactions_ev": [
    {
      "product": "C[C@H]1S[C@]1(F)SSNC(N)=O",
      "barrier": 0.41,
      "reaction_energy": -2.36,
      "error": 0.09,
      "type": "addition"
    }
  ]
}

* * *

{
  "reactant": "C/C(=C(/N)O)C(F)F",
  "reactions_ev": [
    {
      "product": "C/C(=C\\F)C(=N)O.F",
      "barrier": 1.1,
      "reaction_energy": 0.29,
      "error": 0.02,
      "type": "loss of hydrogen fluoride"
    }
  ]
}

* * *

{
  "reactant": "COC(C#CNN)=C(C)C",
  "reactions_ev": [
    {
      "product": "C=O.CC(C)=C=C=CNN",
      "barrier": 2.4,
      "reaction_energy": 0.7,
      "error": 0.03,
      "type": "loss of formaldehyde"
    },
    {
      "product": "COC(=C=C=NN)C(C)C",
      "barrier": 2.51,
      "reaction_energy": -0.33,
      "error": 0.03,
      "type": "[1,5] hydrogen shift"
    },
    {
      "product": "COC(/C=[C-]/[NH+]=N)=C(C)C",
      "barrier": 2.62,
      "reaction_energy": 0.74,
      "error": 0.03,
      "type": "[1,4] hydrogen shift"
    }
  ]
}